Computed reactions and their energies (gas phase, electronic energies; reactants and products apart; closed-shell steps only)

BrCOC1BCOC=N1
  BrCOC1B2COCN21   ΔE 21 ± 1 kcal/mol
  O=CBr.[BH2-]1C=[N+]=COC1   ΔE 32 ± 1 kcal/mol
  [C-]#[N+]C(BCO)OCBr   ΔE 23 ± 1 kcal/mol

C#C[C@@H](N=O)[C@]1(O)N[C@H](C)O1
  C#CC(N=O)C(=O)O.CC=N   ΔE -4 ± 1 kcal/mol
  C#C[C@@H](N=O)C(=O)N[C@H](C)O   ΔE -26 ± 1 kcal/mol
  C#CC(N=O)C(=N)O.CC=O   ΔE 1 ± 1 kcal/mol

C/C=N/[C@@H](CC)[C@H](C)CN
  CC[C@@H]1N[C@@H](C)NC[C@H]1C   ΔE -9 ± 1 kcal/mol
  C=C.CC/N=C/C(C)CN   ΔE 29 ± 1 kcal/mol
  C/C=N/C(CC)CC.C=N   ΔE 22 ± 1 kcal/mol
  CC[C@@H]1N[C@@H](C)[C@@H](N)[C@H]1C   ΔE -11 ± 1 kcal/mol
  C[C@@H]1CC[C@@H]([C@H](C)CN)N1   ΔE -8 ± 1 kcal/mol
  CC[C@@H]1N[C@H](C)C[C@@H]1CN   ΔE -7 ± 1 kcal/mol

COC[C@@H]1C[C@@H]1C
  C=C(CC)COC   ΔE -7 ± 1 kcal/mol
  CCC/C=C/OC   ΔE -10 ± 1 kcal/mol
  C=CCC(C)OC   ΔE -8 ± 1 kcal/mol
  C=CC(C)COC   ΔE -6 ± 1 kcal/mol

CN1CC(=O)CC1O
  CNCC(=O)CC=O   ΔE 10 ± 1 kcal/mol
  C=C(O)N(C)CC=O   ΔE 20 ± 1 kcal/mol
  CN1C[C@@]2(O)C[C@@H]1O2   ΔE 28 ± 1 kcal/mol
  CN1C=C(O)CC1O   ΔE 13 ± 1 kcal/mol
  CC(=O)CN(C)C=O   ΔE -9 ± 1 kcal/mol
  CN(C)C(O)C=C=O   ΔE 24 ± 1 kcal/mol

C=C(C#CC(C)CCC)OC
  C=C=C=C=C(C)CCC.CO   ΔE 34 ± 1 kcal/mol
  COC1=C=C[C@@H](C)C[C@H](C)C1   ΔE -4 ± 1 kcal/mol

CN1CC(O)C1=O
  C[N+]1=C(O)C([O-])C1   ΔE 48 ± 1 kcal/mol
  C=CO.CN=C=O   ΔE 10 ± 1 kcal/mol
  C=[N+](C)/C([O-])=C\O   ΔE 47 ± 2 kcal/mol
  C=NCC(O)C=O   ΔE 12 ± 1 kcal/mol
  CN(C=O)CC=O   ΔE -7 ± 1 kcal/mol
  CN1CC(O)=C1O   ΔE 34 ± 1 kcal/mol

CC(O)/C=C\P.NC1CCCC1
  C[C@@H](O)[C@H](CP)[C@@H]1CC[C@@H](N)C1   ΔE -23 ± 1 kcal/mol